Loss of formic acid: 8 computed examples (gas phase, electronic energies; products apart; closed-shell steps only; ±2 kJ/mol)

barrier, reaction energy in kJ/mol
- O=CONC1(Cl)CC1=O → N=C(Cl)C=C=O.O=CO: 68, -237
- C=C(P)N(C)C(O)O → C/N=C(/C)P.O=CO: 122, -25
- C=C(P)N(C)C(O)O → C=C(P)NC.O=CO: 159, -5
- BCC(C)=C=CC(O)O → BCC(C)C#C.O=CO: 172, +14
- C=C1C(C)=CP1OCO → C=C1P=CC1C.O=CO: 208, +56
- C=NCCOC=O → C=CN=C.O=CO: 218, +52
- C=C=COC(O)F → C#CCF.O=CO: 226, +20
- BCC(C)=C=CC(O)O → BCC(C)=C=C.O=CO: 301, +3